Computed barriers for different R in [R]c1ccc(CCl)[nH]1 ([1,5] hydrogen shift) (electronic energies, gas phase; lowest routes found; from a machine-learned potential, ±0.6 kcal/mol)

R = formyl: O=Cc1ccc(CCl)[nH]1 → O=CC1=NC(CCl)C=C1

R,barrier / kcal/mol,reaction energy / kcal/mol
chloro,50,+11
bromo,50,+11
cyclopropyl,51,+12
H,51,+15
formyl,55,+21